[R]c1ccc(CCl)[nH]1 ([1,5] hydrogen shift): computed barriers against R (gas phase, electronic energies; lowest routes found; ±3 kJ/mol)

R = 4-pyridyl: ClCc1ccc(-c2ccncc2)[nH]1 → ClCC1=NC(c2ccncc2)C=C1

barrier, reaction energy (kJ/mol)
hydroxymethyl: 205, 55
cyano: 223, 83
H: 204, 57
4-pyridyl: 211, 79
methoxy: 221, 69